Isomers by computed energy, kcal/mol (gas phase, electronic energies; best shapes found; ±0.6 kcal/mol)

| isomer | energy |
|---|---|
| COC[C@]1(C)SC[C@@H]1Cl | 0.0 |
| COC[C@H](C)[C@]1(Cl)CS1 | 2.3 |
| COC/C(C)=C(/Cl)CS | 5.8 |